Calculated relative energies of isomers, kcal/mol (electronic energies, gas phase; best shapes found; ±0.7 kcal/mol)

isomer,energy
C=C1C=C(SC)[C@@H](O)[C@@H]1C,0.0
C=C1O[C@H](C(=C)SC)[C@@H]1C,26.5
CC=C=CC/C(=C/O)SC,31.4
C#C[C@@H](C)[C@H](O)C(=C)SC,38.0